Addition, calculated barrier and reaction energy (gas phase, no zero-point energy; relative to separate molecules; ±0.9 kcal/mol)

barrier, reaction energy in kcal/mol
CC1CC=C1Br.N/C=C(\F)P1NO1 → CC1=C(Br)[C@@H]([C@@](F)(CN)P2NO2)C1: 34.0, -24.3
C=CO.CC(=O)OP(=O)(O)O → CC(=O)OP(=O)(O)OCCO: 35.7, -12.5
FC/C=C/CCl.O=c1socc1F → O=C1SO[C@@H]([C@@H](/C=C/Cl)CF)[C@@H]1F: 41.0, -17.2
C=C(C#N)CP.OCC1=CC1S → C=C(/C=N/C1C(S)=C1CO)CP: 44.5, -11.1
C=C(C)SO.C[C@@H](N)[C@H]1CS1 → C[C@@H](CN[C@H](C)[C@H]1CS1)SO: 45.5, -15.1
C=CC(=C)OC.CC(=O)OP(=O)(O)O → C=C=C(CP(O)(O)(O)OC(C)=O)OC: 54.6, 39.0